Substituent effects on [R]C=C with phosphine (addition), calculated (electronic energies, gas phase; relative to separate molecules; lowest routes found; from a machine-learned potential)

R = oxiranyl: C=CC1CO1.P → C[C@@H](P)[C@@H]1CO1

| R | barrier (kcal/mol) | reaction energy (kcal/mol) |
|---|---|---|
| hydroxy | 44.6 ± 0.3 | -21.3 ± 0.3 |
| oxiranyl | 44.7 ± 0.4 | -25.2 ± 0.4 |
| fluoromethyl | 45.4 ± 0.3 | -27.6 ± 0.4 |
| 2-oxopropyl | 45.8 ± 0.5 | -26.3 ± 0.5 |
| H | 46.0 ± 0.2 | -27.3 ± 0.2 |
| cyanomethyl | 46.6 ± 0.4 | -26.2 ± 0.4 |